Isomers by computed energy, kJ/mol (gas phase, electronic energies; best shapes found)

CC(C=O)N=C=N < C/C=C1/N=CNO1 < C=CC1N=CNO1 < C[C@H]1[C@H]2ON=CN12
0, 129 ± 2, 165 ± 2, 190 ± 2

CCC(=O)O/N=C/NC < CCC(=O)ON(C)C=N < CCC(=O)ON/C=N/C < C/C=C(\[O-])ON/C=[NH+]/C
0, 22 ± 3, 24 ± 3, 173 ± 3

C=C(C)CS[SiH3] < CC1(C[SiH3])CS1 < C=C(C[SiH3])CS < [SiH3]CC1CSC1 < [SiH3]CC1(S)CC1
0, 40 ± 2, 57 ± 2, 60 ± 2, 90 ± 2

CC1(C)OC(=O)C=C1S < CC1(C)C(=O)OC=C1S < CC(C)=C(S)C1OC1=O
0, 36 ± 3, 177 ± 3

CC/C(C)=C(\N)C#N < C=C(CC)C(=N)C=N < C=C(CC)C(N)=C=N < C=C(CC)C1(N)C=N1 < CC/C(C)=C(/[NH-])C#[NH+]
0, 74 ± 2, 129 ± 2, 180 ± 2, 288 ± 9

C=CC(F)CC(=O)F ≈ OC1(F)CC=C(F)C1 < O[C@]1(F)C=C[C@H](F)C1 < FC1=CC(F)CCO1 < C[C@H]1[C@@H](F)[C@H]1C(=O)F < C=C(F)OC/C=C\F < F[C@H]1C[C@@]2(F)OC[C@@H]12
0, 0, 2 ± 2, 28 ± 2, 38 ± 2, 139 ± 2, 142 ± 2